Lowest calculated barriers found (gas phase, no zero-point energy; reactants and products apart; closed-shell steps only; from a machine-learned potential)

{
 "reactant": "CC#CB(C)PC",
 "reactions_kcal_mol": [
  {
   "product": "C=P.CBC#CC",
   "barrier": 41.5,
   "reaction_energy": 40.9,
   "error": 0.5
  },
  {
   "product": "C#CC.C/B=P\\C",
   "barrier": 58.2,
   "reaction_energy": 51.2,
   "error": 0.5
  },
  {
   "product": "C/C=C1\\B(C)P1C",
   "barrier": 59.6,
   "reaction_energy": 10.2,
   "error": 0.5
  },
  {
   "product": "CB1C=C(C)CP1",
   "barrier": 87.3,
   "reaction_energy": -25.5,
   "error": 2.1
  }
 ]
}

* * *

{
 "reactant": "CCC(N)/N=C(/O)OC(C)C",
 "reactions_kcal_mol": [
  {
   "product": "CCC(N)NC(=O)OC(C)C",
   "barrier": 40.6,
   "reaction_energy": -20.3,
   "error": 0.8,
   "type": "[1,3] hydrogen shift"
  },
  {
   "product": "CC(C)OC(=N)O.CCC=N",
   "barrier": 63.2,
   "reaction_energy": 13.7,
   "error": 0.8
  },
  {
   "product": "CC.CC(C)O/C(O)=N\\C=N",
   "barrier": 101.8,
   "reaction_energy": 14.6,
   "error": 0.8,
   "type": "loss of ethane"
  }
 ]
}

* * *

{
 "reactant": "C/N=N/C(C)=C(/C)O[SiH3]",
 "reactions_kcal_mol": [
  {
   "product": "C=C(O)[C-](C)/[N+]([SiH3])=N/C",
   "barrier": 79.3,
   "reaction_energy": 42.8,
   "error": 0.6
  },
  {
   "product": "C=C(O[SiH3])/C(C)=N/NC",
   "barrier": 86.3,
   "reaction_energy": 1.9,
   "error": 0.6,
   "type": "[1,5] hydrogen shift"
  },
  {
   "product": "C/N=N/C(C)=C(/C)[SiH2]O",
   "barrier": 97.1,
   "reaction_energy": -14.6,
   "error": 0.7
  }
 ]
}

* * *

{
 "reactant": "CCN1C=C[C@@H](C)O[C@H]1C",
 "reactions_kcal_mol": [
  {
   "product": "C/C=C\\C=N\\CC.CC=O",
   "barrier": 46.7,
   "reaction_energy": 21.4,
   "error": 0.7,
   "type": "retro-[4+2] cycloaddition"
  }
 ]
}

* * *

{
 "reactant": "C=C(O)[C@@H](O)[C@H](C)O",
 "reactions_kcal_mol": [
  {
   "product": "C/C(O)=C/O.CC=O",
   "barrier": 41.1,
   "reaction_energy": 14.9,
   "error": 0.3,
   "type": "loss of acetaldehyde"
  },
  {
   "product": "C/C(O)=C\\O.CC=O",
   "barrier": 41.9,
   "reaction_energy": 19.7,
   "error": 0.3,
   "type": "loss of acetaldehyde"
  },
  {
   "product": "CC(=O)[C@@H](O)[C@H](C)O",
   "barrier": 60.2,
   "reaction_energy": -10.5,
   "error": 0.3,
   "type": "[1,3] hydrogen shift"
  },
  {
   "product": "C/C(O)=C\\O.C=CO",
   "barrier": 63.8,
   "reaction_energy": 28.9,
   "error": 0.3
  },
  {
   "product": "C=C(O)/C(O)=C/C.O",
   "barrier": 71.9,
   "reaction_energy": 10.8,
   "error": 0.3,
   "type": "loss of water"
  },
  {
   "product": "C=CC(O)C(=C)O.O",
   "barrier": 75.8,
   "reaction_energy": 18.1,
   "error": 0.3,
   "type": "loss of water"
  },
  {
   "product": "C=C(O)/C=C(/C)O.O",
   "barrier": 81.5,
   "reaction_energy": 3.4,
   "error": 0.3,
   "type": "loss of water"
  },
  {
   "product": "C.C=C(O)C(O)C=O",
   "barrier": 88.5,
   "reaction_energy": 14.0,
   "error": 0.3,
   "type": "loss of methane"
  }
 ]
}

* * *

{
 "reactant": "CC(C)(C)NC(=N)C=N",
 "reactions_kcal_mol": [
  {
   "product": "C#N.CC(C)(C)N[C]N",
   "barrier": 45.8,
   "reaction_energy": 37.9,
   "error": 0.6,
   "type": "loss of hydrogen cyanide"
  },
  {
   "product": "CC(C)(C)/N=C(/N)C=N",
   "barrier": 53.8,
   "reaction_energy": 7.0,
   "error": 0.6,
   "type": "[1,3] hydrogen shift"
  },
  {
   "product": "C=C(C)C.N=CC(=N)N",
   "barrier": 57.7,
   "reaction_energy": 19.7,
   "error": 0.6
  },
  {
   "product": "C=N.CC(C)(C)N=C=N",
   "barrier": 99.7,
   "reaction_energy": 28.5,
   "error": 0.6
  }
 ]
}

* * *

{
 "reactant": "C[C@@]1(F)C[C@@H]2OCO[C@H]1O2",
 "reactions_kcal_mol": [
  {
   "product": "C=O.CC(F)(C=O)CC=O",
   "barrier": 47.6,
   "reaction_energy": 24.4,
   "error": 0.7,
   "type": "loss of formaldehyde"
  },
  {
   "product": "C[C@@]1(F)C=CO[C@@H]1OCO",
   "barrier": 65.8,
   "reaction_energy": 12.4,
   "error": 0.7
  },
  {
   "product": "CC1=C[C@@H]2OCO[C@H]1O2.F",
   "barrier": 74.1,
   "reaction_energy": 19.6,
   "error": 0.7,
   "type": "loss of hydrogen fluoride"
  }
 ]
}

* * *

{
 "reactant": "BOCN=O.C=C=CC1CO1",
 "reactions_kcal_mol": [
  {
   "product": "O=NCOBC/C=C\\C1CO1",
   "barrier": 12.4,
   "reaction_energy": -45.1,
   "error": 0.8,
   "type": "addition"
  },
  {
   "product": "C/C(BOCN=O)=C\\C1CO1",
   "barrier": 42.3,
   "reaction_energy": -49.9,
   "error": 0.8,
   "type": "addition"
  }
 ]
}